Isomers, calculated energies in kcal/mol (gas phase, electronic energies; best shapes found)

| isomer | energy |
|---|---|
| C/C=C/C(=C/N)CF | 0.0 |
| CC/C=C(/C=N)CF | 1.2 ± 0.6 |
| C=C/C=C(\CN)CF | 7.2 ± 0.6 |
| C[C@@H]1C=C(CF)[C@H]1N | 14.3 ± 0.6 |

| isomer | energy |
|---|---|
| C[C@@H]1S[C@]1(C)C#CCNN | 0.0 |
| C=C(C#CCNN)C(C)S | 3.4 ± 0.7 |
| C=CSC(C)=C=CCNN | 6.2 ± 0.7 |
| CC(=C=C=CNN)C(C)S | 6.7 ± 0.7 |
| C=CC(C)(S)C#CCNN | 10.4 ± 0.7 |

| isomer | energy |
|---|---|
| C/C=C\OC(C)=N | 0.0 |
| C=CCOC(C)=N | 2.8 ± 0.5 |
| C=CC(O)C(C)=N | 3.9 ± 0.5 |
| C=C[C@@H]1O[C@]1(C)N | 15.2 ± 0.5 |

| isomer | energy |
|---|---|
| COC(CF)OC=O | 0.0 |
| CO[C@@H]1OCO[C@H]1F | 6.6 ± 0.6 |
| COCOC(F)C=O | 16.1 ± 0.6 |
| COC(C=O)OCF | 16.8 ± 0.6 |
| CO/C(=C\F)OCO | 31.8 ± 0.6 |

| isomer | energy |
|---|---|
| FCCS | 0.0 |
| CSCF | 1.7 ± 0.3 |
| [CH2-][S+](C)F | 33.0 ± 0.3 |

| isomer | energy |
|---|---|
| C=C/C(=N/SCCl)ON | 0.0 |
| NOC1=CCN1SCCl | 23.6 ± 0.6 |
| C=C=C(NSCCl)ON | 28.9 ± 0.6 |
| C/C=C(/N=[S+]/CCl)O[NH-] | 43.9 ± 2.1 |

| isomer | energy |
|---|---|
| CC[SiH](Cl)CCS | 0.0 |
| CC[SiH2]C(S)CCl | 39.9 ± 0.5 |
| CC[SiH2]C(Cl)CS | 40.6 ± 0.5 |

| isomer | energy |
|---|---|
| C=C(C(=O)S)C(CC)C(C)=O | 0.0 |
| CCC1=C(C(=O)S)COC1C | 1.2 ± 0.8 |
| CCC1=C(C(O)=S)COC1C | 1.5 ± 0.8 |
| C=C/C(CC)=C(\CO)C(=O)S | 15.5 ± 0.8 |
| C/C=C1\C(=C(/O)S)COC1C | 19.9 ± 0.8 |
| C=C1/C(=C(/S)OC)COC1C | 32.3 ± 0.8 |

| isomer | energy |
|---|---|
| C=C(C)N=C=NC(C)(C)N | 0.0 |
| C=C(C)/N=C\N1CC1(C)N | 22.4 ± 0.7 |
| CC(C)(N)/N=C/N=C1CC1 | 29.1 ± 0.7 |

| isomer | energy |
|---|---|
| CC(=O)C1=C(C)C1F | 0.0 |
| C=CC(F)C#COC | 28.5 ± 0.6 |
| CO[C]C1=C(C)C1F | 64.7 ± 0.6 |
| CO[C]C1=CC1(C)F | 66.2 ± 0.6 |